Loss of propene: 10 computed examples (gas phase, no zero-point energy; products apart; closed-shell steps only; ±2 kJ/mol)

(barrier, reaction energy; kJ/mol)
- CC(C)SC=S → C=CC.S=CS: 187, 105
- CCCOC(=O)Cl → C=CC.O=C(O)Cl: 206, 71
- C=C(Br)C(N)CCC → C/C(Br)=C/N.C=CC: 232, 74
- C=C(Br)C(N)CCC → C/C(Br)=C\N.C=CC: 243, 88
- CCCC/C=C/CS → C=CC.C=CCCS: 255, 102
- C=CCC(Cl)C(C)C → C=CC.CC(C)=CCl: 260, 94
- CC(C)[C@@H]1CCC=C1[C@@H]1CO1 → C1=C(C2CO2)CCC1.C=CC: 266, 104
- CC(C)/N=C(/Cl)C(N)F → C=CC.N=C(Cl)C(N)F: 295, 78
- CCCNCSC → C=CC.CSCN: 325, 75
- CCC[SiH2]CC(C)C → C=CC.CCC[SiH2]C: 459, 91